Isomers, calculated energies in kcal/mol (gas phase, no zero-point energy; best shapes found; ±0.6 kcal/mol)

isomer,energy
CC/N=C(\C)C(S)Br,0.0
CCN/C(C)=C(\S)Br,2.2
CC/N=C(\C)[CH-][SH+]Br,21.9

isomer,energy
F[BH-]1C=[O+]CC1,0.0
FC1BCCO1,13.4
BC(F)OC=C,38.2

isomer,energy
C=NC(=O)C(C)CCl,0.0
C=C(CCl)/C(O)=N\C,7.5
C=N/C(O)=C(\C)CCl,11.8
CN1C(=O)C1(C)CCl,22.4

isomer,energy
C[C@H](Br)[C@H](N)F,0.0
NC(F)CCBr,1.0
C[C@@H](N)[C@H](F)Br,8.3